Loss of ketene, calculated reaction energy (gas phase, no zero-point energy; products apart, ions in contact; closed-shell steps only)

reaction energy in kJ/mol
CC(=O)OC(F)CC#N | C=C=O.N#CCC(O)F | 150 ± 3
CC(=[OH+])CCO | C=C=O.CC[OH2+] | 137 ± 1
CC(=O)OC(C)F | C=C=O.CC(O)F | 152 ± 2
CC(=O)OC(C)c1ccc(F)cc1 | C=C=O.CC(O)c1ccc(F)cc1 | 168 ± 4
CC(=O)OC(CN)B(O)O | C=C=O.NCC(O)B(O)O | 173 ± 3
CC(=O)OC(CC1CC1)B(O)O | C=C=O.OB(O)C(O)CC1CC1 | 183 ± 4